Easiest reactions found, calculated (gas phase, no zero-point energy; machine-learned potential, ±3 kJ/mol)

reaction, reaction energy, barrier (kJ/mol)
OC1=C2OCC=C(NC1)O2 >> C=C[C@]12NC[C@@]1(O)C(=O)O2  -138  29
OC1=C2OCC=C(NC1)O2 >> C=C(O)C(=O)OCC=C=N  -163  97
OC1=C2OCC=C(NC1)O2 >> O=C1CN[C@]23CCO[C@]12O3  -140  166